Easiest reactions found, calculated (gas phase, electronic energies; products apart; closed-shell steps only; ±1.5 kJ/mol)

Start: C=C=CC(C)/C(O)=C/C
* C#CC.C=C/C(O)=C/C, activation energy 240 kJ/mol   ΔE = 92 kJ/mol
* C=C=CC(C)C(=O)CC, activation energy 269 kJ/mol   ΔE = -44 kJ/mol
* C=C1CC(C)/C(=C/C)O1, activation energy 285 kJ/mol   ΔE = -110 kJ/mol